Calculated relative energies of isomers, kcal/mol (gas phase, electronic energies; best shapes found)

CCCCCBC[SiH2]Br < CCC(Br)CCBC[SiH3] < CC[C@@H](Br)[C@@H](C)BC[SiH3]
0.0, 31.4 ± 0.6, 32.4 ± 0.6

CC1(C)CN=CC1(O)CF < CC(C)=C(/C=N\CO)CF < CC1(C)C[N+]([O-])=CC1CF < CC1(C)CN(O)C=C1CF < CC1(C)CN2O[C@@H]2[C@H]1CF < CC(C)(C)/C(=C\N=O)CF
0.0, 20.1 ± 0.7, 32.0 ± 0.7, 35.3 ± 0.7, 42.3 ± 0.7, 55.0 ± 0.7

CCC(=CCC=N)CC < C/C=C(/C=C/CN)CC < C=C/C(=C\CCN)CC < CCC1=CCC1CCN < C=CC1(CCCN)CC1
0.0, 1.6 ± 0.6, 4.4 ± 0.6, 12.3 ± 0.6, 13.4 ± 0.6

C1=C[C@@H]2OCC[C@@H]2O1 < O=CCC1CC=CO1 < C1=C[C@@H]2CCO[C@H]1O2 < C=C[C@H]1C=C[C@@H](O)O1 < OC1C=CC=CCO1 < C1=C[C@H]2O[C@H]2CCO1 < OCCC1C=C=CO1
0.0, 2.3 ± 0.3, 5.4 ± 0.3, 8.7 ± 0.3, 8.8 ± 0.3, 22.2 ± 0.3, 65.0 ± 0.3